Loss of bromide, calculated (gas phase, no zero-point energy; products in contact; closed-shell steps only; from a machine-learned potential)

(barrier, reaction energy; kJ/mol)
NN1CC(F)=C1OBr>>C=C(F)C(=O)N=[NH2+].[Br-]  83 ± 2  -129 ± 9
CPCC(C)(CP)SBr>>CPCC1(C)C[S+]1P.[Br-]  193 ± 3  101 ± 3
CCOC(N)(CC)CBr>>CCCC(=[NH2+])OCC.[Br-]  226 ± 3  -22 ± 3
CN[C@@](N)([Si@H](C)Br)C(C)(C)N>>C/N=C(/N)[SiH](C)C(C)(C)[NH3+].[Br-]  286 ± 3  92 ± 3
CC/C(CBr)=C(/N)CN>>C=C(CC)/C([NH3+])=C/N.[Br-]  325 ± 3  23 ± 3